Lowest calculated barriers found (gas phase, no zero-point energy; products apart; closed-shell steps only; ±0.9 kcal/mol)

product, barrier, reaction energy (kcal/mol)

Reactions of N#Cc1ccc(C(N)C(=O)O)cc1
N#CC1=CC/C(=C/N)C=C1.O=C=O	54.1	19.7  (loss of carbon dioxide)
N#Cc1ccc(CN)cc1.O=C=O	77.5	-5.3  (loss of carbon dioxide)
N#CC1=CC[C@]2(C=C1)N[C@H]2C(=O)O	93.7	39.5

* * *

Reactions of COc1ccc(N[C@H](C(=O)O)[C@H]2CO2)cc1
COC1=CCC2=C[C@@H]1[C@H]1O[C@H]1[C@@H](C(=O)O)N2	105.8	46.0